Computed activation energies (gas phase, electronic energies; closed-shell steps only)

CN(C)c1cc(C#N)[n:2][nH:1]1>>CN(C)c1cc(C#N)[nH:2][n:1]1
broken N1–H3; formed N2–H3
barrier 202 ± 3 kJ/mol

C[N:2](C)c1cc(C#N)n[nH:1]1>>C[NH+:2](C)c1c[c-](C#N)n[n:1]1
broken N1–H3; formed N2–H3
barrier 207 ± 3 kJ/mol

CN(C)[c:1]1cc(C#N)n[nH:2]1>>CN(C)[CH:1]1C=C(C#N)N=[N:2]1
broken N2–H3; formed C1–H3
barrier 248 ± 3 kJ/mol

CCC(/C(CC)=[CH:1]\C)=[C:2]=S>>CCC1=C(CC)[C:2](=S)[CH:1]1C
formed C1–C2
barrier 122 ± 3 kJ/mol

CC/[C:2](=[CH:1]/C)[C:3](CC)=[C:4]=S>>CC[C@@:2]12[C@H:1](C)[C@:3]1(CC)[C:4]2=S
formed C1–C3, C2–C4
barrier 214 ± 3 kJ/mol

CC/C(C(=[C:2]=S)[CH2:3]C)=[CH:1]/C>>CCC(=C1[C:2](=S)[CH:3]1C)[CH2:1]C
broken C3–H4; formed C1–H4, C2–C3
barrier 288 ± 9 kJ/mol

CC(C)[C:1](OCCl)([CH3:2])[NH2:3]>>CC(C)[C:1](OCCl)=[NH:3].[CH4:2]
broken C1–C2, N3–H4; formed C2–H4
barrier 377 ± 9 kJ/mol

C[CH:1](C)[C:2](C)(OCCl)[NH2:3]>>C[C:2](OCCl)=[NH:3].C[CH2:1]C
broken C1–C2, N3–H4; formed C1–H4
barrier 419 ± 3 kJ/mol

C[CH:1]([CH3:2])[C:3](C)(OCCl)[NH2:4]>>C[CH:1]([C:3](C)(OCCl)[CH3:2])[NH2:4]
broken C1–C2, C3–N4; formed C1–N4, C2–C3
barrier 511 ± 3 kJ/mol

O=[C:2]([CH2:1]c1cc(CCO)[nH]n1)[OH:3]>>O=[C:2]=[O:3].OCCc1cc([CH3:1])n[nH]1
broken C1–C2, O3–H4; formed C1–H4
barrier 326 ± 4 kJ/mol

O=C(O)Cc1cc([CH2:1][CH2:2][OH:3])[nH]n1>>O=C(O)Cc1cc([CH3:1])[nH]n1.[CH2:2]=[O:3]
broken C1–C2, O3–H4; formed C1–H4
barrier 399 ± 4 kJ/mol

O=C(O)Cc1n[nH][c:2](CC[OH:3])[cH:1]1>>O=C(O)CC1=NN[C@@H:2]2CC[O:3][C@@H:1]12
broken O3–H4; formed C1–O3, C2–H4
barrier 400 ± 9 kJ/mol

O=[C:2]([c:1]1cc(-c2ccco2)n[nH]1)[OH:3]>>O=[C:2]=[O:3].c1coc(-c2c[cH:1][nH]n2)c1
broken C1–C2, O3–H4; formed C1–H4
barrier 304 ± 4 kJ/mol

NC1([CH:1]([OH:2])[OH:3])CCN1>>NC1([CH:1]=[O:3])CCN1.[OH2:2]
broken C1–O2, O3–H4; formed O2–H4
barrier 201 ± 2 kJ/mol

OC(O)[C:2]1([NH2:1])CC[NH:3]1>>OC(O)[C:2](CC[NH2:3])=[NH:1]
broken N1–H4, C2–N3; formed N3–H4
barrier 213 ± 2 kJ/mol

N[C:1]1(C(O)O)[CH2:2][CH2:3][NH:4]1>>N[C:1](C(O)O)=[NH:4].[CH2:2]=[CH2:3]
broken C1–C2, C3–N4
barrier 297 ± 2 kJ/mol

O[CH:2](O)C1([NH2:1])CCN1>>O[C-:2](O)C1([NH3+:1])CCN1
broken C2–H3; formed N1–H3
barrier 310 ± 2 kJ/mol